Lowest calculated barriers found (gas phase, electronic energies; reactants and products apart; closed-shell steps only)

{
 "reactant": "CCOO.CC[SiH2][SiH3]",
 "reactions_kj_mol": [
  {
   "product": "CCOO[SiH2][SiH2]CC.[H][H]",
   "barrier": 168,
   "reaction_energy": -63,
   "error": 2
  }
 ]
}
{
 "reactant": "CC1(C)CCNC1(C)F",
 "reactions_kj_mol": [
  {
   "product": "C=C1NCCC1(C)C.F",
   "barrier": 146,
   "reaction_energy": 78,
   "error": 3,
   "type": "loss of hydrogen fluoride"
  },
  {
   "product": "CC1=NCCC1(C)C.F",
   "barrier": 151,
   "reaction_energy": 45,
   "error": 3,
   "type": "loss of hydrogen fluoride"
  },
  {
   "product": "C=C(F)C(C)(C)CCN",
   "barrier": 312,
   "reaction_energy": 101,
   "error": 3
  },
  {
   "product": "C.CC1(C)CCN=C1F",
   "barrier": 393,
   "reaction_energy": 68,
   "error": 9,
   "type": "loss of methane"
  },
  {
   "product": "C/C(F)=N/CCC(C)C",
   "barrier": 440,
   "reaction_energy": 51,
   "error": 3
  },
  {
   "product": "CC(C)=C(C)NCCF",
   "barrier": 441,
   "reaction_energy": 112,
   "error": 3
  },
  {
   "product": "C=NC(C)(F)C(C)(C)C",
   "barrier": 457,
   "reaction_energy": 66,
   "error": 3
  },
  {
   "product": "C=C(F)NCCC(C)C",
   "barrier": 462,
   "reaction_energy": 97,
   "error": 3
  },
  {
   "product": "C=C(C)C(C)(F)NCC",
   "barrier": 462,
   "reaction_energy": 79,
   "error": 3
  }
 ]
}
{
 "reactant": "CNC(C)(C)COC#N",
 "reactions_kj_mol": [
  {
   "product": "CN(C#N)C(C)(C)CO",
   "barrier": 200,
   "reaction_energy": -51,
   "error": 3
  },
  {
   "product": "CCC(C)(NC)OC#N",
   "barrier": 205,
   "reaction_energy": -53,
   "error": 3
  },
  {
   "product": "CN1C(=N)OCC1(C)C",
   "barrier": 224,
   "reaction_energy": -125,
   "error": 3
  },
  {
   "product": "C#N.CC1(C)COCN1",
   "barrier": 294,
   "reaction_energy": -3,
   "error": 3,
   "type": "loss of hydrogen cyanide"
  },
  {
   "product": "CN1N[C]OCC1(C)C",
   "barrier": 321,
   "reaction_energy": 144,
   "error": 3
  },
  {
   "product": "COCC(C)(C)NC#N",
   "barrier": 335,
   "reaction_energy": -37,
   "error": 3
  }
 ]
}